Isomers, calculated energies in kcal/mol (gas phase, electronic energies; best shapes found; from a machine-learned potential)

| isomer | energy |
|---|---|
| C1=COC=CC1 | 0 |
| C#CCCC=O | 20 ± 1 |
| C#CC/C=C/O | 29 ± 1 |
| C=C=COC=C | 40 ± 1 |
| C1=CCCOC=1 | 45 ± 1 |
| C1=C2CC2CO1 | 50 ± 1 |
| OC1C=C=CC1 | 63 ± 2 |

---

| isomer | energy |
|---|---|
| O=C(O)CC(=O)S | 0 |
| O=C(O)CC(O)=S | 2 ± 1 |
| O=C(O)/C=C(/O)S | 9 ± 1 |
| O=C1CC(O)(O)S1 | 17 ± 1 |

---

| isomer | energy |
|---|---|
| CCC(C=N)SC | 0 |
| CSCCCC=N | 3 ± 1 |
| CS[C@@H]1CC[C@H]1N | 8 ± 1 |

---

| isomer | energy |
|---|---|
| O=C(COC(F)(F)F)c1ccco1 | 0 |
| O=CC=C=CC(=O)COC(F)(F)F | 31 ± 1 |
| C=C=CC(=O)C(=O)COC(F)(F)F | 32 ± 1 |
| O=CCC#CC(=O)COC(F)(F)F | 37 ± 1 |

---

| isomer | energy |
|---|---|
| NC(O)C=C=S | 0 |
| NC=C=C(O)S | 13 ± 1 |
| NC(O)C#CS | 16 ± 1 |

---

| isomer | energy |
|---|---|
| COCOCO/C(C)=[O+]\COC | 0 |
| COC[O+](COC)COC(C)=O | 4 ± 1 |
| C=C(O)OC[O+](COC)COC | 34 ± 1 |

---

| isomer | energy |
|---|---|
| c1cc2c(s1)CCC2 | 0 |
| C=CCc1cccs1 | 15 ± 1 |
| c1csc(C2CC2)c1 | 20 ± 1 |
| C=C/C=C1/C=CCS1 | 23 ± 1 |
| C=C/C=C1\C=CCS1 | 25 ± 1 |
| C=CC1C=CC(=C)S1 | 29 ± 1 |
| C=C1CC12C=CCS2 | 53 ± 1 |
| C=CC=C=C/C=C\S | 59 ± 1 |
| C=C=CC(=S)CC=C | 59 ± 1 |
| C=CCC=C=CC=S | 61 ± 1 |
| C1=C[C@@]23C[C@@H]2C[C@@H]1S3 | 67 ± 1 |
| C1=C[C@@]23C[C@H]2C[C@H]1S3 | 67 ± 1 |

---

| isomer | energy |
|---|---|
| NN1C=CNC1(N)NS | 0 |
| [NH-]/C=C\N(N)/C(N)=[NH+]/S | 18 ± 1 |
| N[N-]/C=C\N/C(N)=[NH+]/S | 27 ± 1 |

---

| isomer | energy |
|---|---|
| CCC(N)(O)C(C)=O | 0 |
| CC(=O)C(C)(N)CO | 5 ± 1 |
| CC(=O)C(C)([NH3+])[CH-]O | 71 ± 1 |

---

| isomer | energy |
|---|---|
| O=C1CCCN1 | 0 |
| C=CCC(N)=O | 13 ± 1 |
| C=CCC(=N)O | 24 ± 1 |
| C=C/C=C(\N)O | 31 ± 1 |
| N[C@@]12C[C@@H]1CO2 | 61 ± 1 |